Calculated reactions, lowest barriers found (gas phase, electronic energies; products apart; machine-learned potential, ±0.6 kcal/mol)

# CCC(=O)C(=O)B(O)O
→ CCC1(O)OB(O)C1=O: activation energy 53.2 kcal/mol, ΔE 21.5 kcal/mol
→ CCC=O.O=BO.[C-]#[O+]: activation energy 62.2 kcal/mol, ΔE 27.7 kcal/mol
→ C=C.O=CC(=O)B(O)O: activation energy 72.8 kcal/mol, ΔE 33.9 kcal/mol  (loss of ethylene)
→ C/C=C(\O)C(=O)B(O)O: activation energy 74.1 kcal/mol, ΔE 4.9 kcal/mol  ([1,3] hydrogen shift)